Calculated reactions, lowest barriers found (gas phase, electronic energies; reactants and products apart; ±0.6 kcal/mol)

Reactions of C1=CCC=C1.CS(=O)(=O)/C=C/O

| product | reaction energy (kcal/mol) | barrier (kcal/mol) | kind |
|---|---|---|---|
| CS1(=O)=CC(O)C2CC=CC2O1 | 17.2 | 37.0 | [4+2] cycloaddition |
| CS1(=O)=CC(O)C2C=CCC2O1 | 15.6 | 49.9 | [4+2] cycloaddition |
| CS(=O)(O)=CC(O)C1C=CC=C1 | 21.8 | 55.4 | addition |
| C=S(=O)(/C=C/O)OC1CC=CC1 | 36.9 | 63.3 | addition |

Reactions of C=C(C)/C=C/O.C=[N+]=[N-]

| product | reaction energy (kcal/mol) | barrier (kcal/mol) | kind |
|---|---|---|---|
| C=C(C)[C@@H]1CN=N[C@H]1O | -32.1 | 18.9 | [3+2] cycloaddition |
| CC1(/C=C/O)CCN=N1 | -33.1 | 19.8 | [3+2] cycloaddition |
| CC1(/C=C/O)CN=NC1 | -30.2 | 20.9 | [3+2] cycloaddition |

Reactions of C=C(C)/C=C\O.C=[N+]=[N-]

| product | reaction energy (kcal/mol) | barrier (kcal/mol) | kind |
|---|---|---|---|
| C=C(C)[C@@H]1CN=N[C@@H]1O | -32.4 | 20.9 | [3+2] cycloaddition |
| C=C(C)[C@@H]1N=NC[C@@H]1O | -31.7 | 21.7 | [3+2] cycloaddition |
| C=NN1CC1(C)/C=C\O | -5.4 | 28.9 | [2+1] cycloaddition |
| C=C(C)C(C=O)[N+](=C)[NH-] | 1.1 | 35.2 | addition |

Reactions of C=[N+]=[N-].CC(=O)/C=C/O

| product | reaction energy (kcal/mol) | barrier (kcal/mol) | kind |
|---|---|---|---|
| CC(=O)[C@@H]1N=NC[C@H]1O | -29.8 | 11.6 | [3+2] cycloaddition |
| CC(=O)[C@@H]1CN=N[C@H]1O | -32.7 | 17.9 | [3+2] cycloaddition |
| CC(=O)[C@@H]1C[C@H]1O.N#N | -60.6 | 18.2 |  |
| CC1(/C=C/O)CN=NO1 | -3.7 | 19.4 | [3+2] cycloaddition |
| CC1(/C=C/O)N=NCO1 | -17.9 | 22.9 | [3+2] cycloaddition |
| C=[N+]([NH-])C(C=O)C(C)=O | 4.8 | 34.8 | addition |